Substitution at carbon: 12 computed examples (gas phase, electronic energies; relative to the pair in contact; products in contact; closed-shell steps only; from a machine-learned potential)

reaction energy, barrier in kcal/mol
C=[N+]([O-])[O-].COCOCBr | C=[N+]([O-])OCOCOC.[Br-] | -12 ± 1 | 8 ± 1
CSC[Si](C)(C)Cl.[Br-] | CBr.C[Si](C)(Cl)C[S-] | 36 ± 1 | 40 ± 1
C[Si](C)(Cl)CCC#N.[Cl-] | C[Si](C)(Cl)CCCl.[C-]#N | 41 ± 1 | 54 ± 1
C=[N+]([O-])[O-].COCOCBr | COC[O-].O=[N+]([O-])CCBr | -2 ± 1 | 52 ± 1
C=[N+]([O-])[O-].COC(=O)/C=C/P(C)C | C=[N+]([O-])OC.CP(C)/C=C/C(=O)[O-] | -2 ± 1 | 61 ± 1
CC#[O+].CC(C)C[Si](C)(C)Cl | CC(C)=O.C[CH+]C[Si](C)(C)Cl | -5 ± 1 | 37 ± 1
C=[N+]([O-])[O-].COCOCBr | COCOCC[N+](=O)[O-].[Br-] | -40 ± 1 | 12 ± 1
C[Si](C)(Cl)CC1CCC1.[Br-] | BrC1CCC1.[CH2-][Si](C)(C)Cl | 65 ± 1 | 103 ± 2
C[Si](C)(Cl)CCC#N.[Br-] | C[Si](C)(Cl)CCBr.[C-]#N | 46 ± 1 | 57 ± 1
CS(=O)C[Si](C)(C)Cl.[CH2-]C#N | CCC#N.C[Si](C)(Cl)CS[O-] | -23 ± 1 | 29 ± 1
C[Si](C)(Cl)C[N+](=O)[O-].[Br-] | C[Si](C)(Cl)CBr.O=N[O-] | 26 ± 1 | 35 ± 1
C[Si](C)(Cl)COc1ccccc1.[Br-] | C[Si](C)(Cl)CBr.[O-]c1ccccc1 | 23 ± 1 | 35 ± 1